Isomers by computed energy, kJ/mol (gas phase, no zero-point energy; best shapes found; ±3 kJ/mol)

isomer,energy
C[C@H]1C(C)(C)S[C@]1(C)Cl,0
C=CC(C)(C)SC(C)Cl,39
C=CC(C)(C)[S+](Cl)[CH-]C,162